Lowest calculated barriers found (electronic energies, gas phase; products apart)

product, barrier, reaction energy (eV)

Start: CC(=O)C(C)C#CO
C[C@@H]1C(=C=O)[C@]1(C)O	1.38 ± 0.01	-0.11 ± 0.01
CC(=O)C(C)C=C=O	1.56 ± 0.02	-1.33 ± 0.01
CC1=C=C(O)OC1C	2.27 ± 0.01	0.21 ± 0.01
C=C(O)C(C)C#CO	3.04 ± 0.01	0.51 ± 0.01
Start: C=C=C(C)OC(C)CBr
C/C=C/Br.C=CC(C)=O	2.00 ± 0.03	-0.29 ± 0.03
C=CC(C)=O.C=CCBr	2.02 ± 0.03	-0.28 ± 0.03
C/C=C\Br.C=CC(C)=O	2.03 ± 0.03	-0.32 ± 0.03
CC#CC.CC(=O)CBr	2.06 ± 0.03	0.08 ± 0.03
Br.C=C=C(C)OC(=C)C	2.62 ± 0.03	0.86 ± 0.03
C=C(C(C)=O)C(C)CBr	2.87 ± 0.03	-1.49 ± 0.03
C/C=C\Br.C=C=C(C)O	3.04 ± 0.03	0.79 ± 0.03
Start: CC1(Cl)CC=C=N1
C[C@@]1(Cl)C[C@@H]1C#N	0.68 ± 0.09	-2.60 ± 0.09
Start: C[C@@H]1[C@H](N)N1CCl
C=NC(C)C=N.Cl	1.00 ± 0.02	0.22 ± 0.02
CC(CN)/N=C/Cl	2.26 ± 0.02	-0.55 ± 0.02
C=N[C@@H](N)[C@@H](C)Cl	2.45 ± 0.02	-0.54 ± 0.02
CC(C=N)NCCl	2.70 ± 0.02	-0.56 ± 0.02
Start: C=C(Cl)C(C)(C)OCSS
CC(C)=C(C)Cl.O=CSS	1.95 ± 0.03	-0.09 ± 0.03
C=C(Cl)C(C)(C)OC[SH]=S	2.13 ± 0.03	0.90 ± 0.03
CC1(C)OCSSCC1Cl	2.39 ± 0.03	-0.73 ± 0.03
C#CC(C)(C)OCSS.Cl	3.39 ± 0.03	1.36 ± 0.03
CC1(C)O[C@@H](SS)[C@@]1(C)Cl	3.99 ± 0.03	-0.36 ± 0.03
Start: CC#COP
CC(P)=C=O	1.90 ± 0.02	-1.31 ± 0.02
C/C=[C-]/[O+]=P	1.99 ± 0.02	1.12 ± 0.09
C=C[C]OP	3.35 ± 0.02	1.52 ± 0.02